Calculated relative energies of isomers, kJ/mol (electronic energies, gas phase; best shapes found; machine-learned potential)

| isomer | energy |
|---|---|
| O=C/C=C(/[O-])O | 0 |
| O=CCC(=O)[O-] | 30 ± 1 |
| C=COC(=O)[O-] | 39 ± 1 |
| C=C([O-])OC=O | 90 ± 1 |

| isomer | energy |
|---|---|
| O=C([O-])Cc1ccccc1 | 0 |
| [O-]/C(O)=C\c1ccccc1 | 36 ± 2 |
| C=C([O-])Oc1ccccc1 | 128 ± 2 |
| O=C(O)Cc1c[c-]ccc1 | 203 ± 2 |
| [O-][C@H]1C=C2C=CC=C[C@@H]2O1 | 296 ± 2 |

| isomer | energy |
|---|---|
| C=C1OCCN1C(S)CC | 0 |
| CC[C@H](S)N1[C]C[C@@H](O)C1 | 112 ± 3 |
| C#CN(CCO)C(S)CC | 140 ± 3 |
| CCC(S)N1[C]COCC1 | 141 ± 3 |

| isomer | energy |
|---|---|
| CC(C)(Cl)C(=O)F | 0 |
| CC(C)(F)C(=O)Cl | 25 ± 2 |
| CC(CF)C(=O)Cl | 37 ± 2 |
| CC(F)(C=O)CCl | 76 ± 2 |

| isomer | energy |
|---|---|
| C#C/C(Cl)=C(\C=C)OC=C | 0 |
| C#CC1(Cl)CC=C1OC=C | 40 ± 3 |
| C#C[C@]1(Cl)C=C[C@@]12O[C@H]2C | 56 ± 3 |

| isomer | energy |
|---|---|
| CP(C)C1(Cl)CCC1 | 0 |
| CC/C(=C/Cl)P(C)C | 0 |
| CCC1(CCl)CP1C | 2 ± 2 |
| CP(C)C1(CCl)CC1 | 20 ± 2 |

| isomer | energy |
|---|---|
| C=CC(=S)C#N | 0 |
| N#CC1=CCS1 | 12 ± 2 |
| C=C=C(S)C#N | 72 ± 2 |
| [C-]#[N+]CC=C=S | 110 ± 2 |
| [S-]C1=CC[N+]#C1 | 249 ± 9 |
| C=C=C([S-])C#[NH+] | 349 ± 9 |

| isomer | energy |
|---|---|
| C=C=C(F)C(=O)Cl | 0 |
| C=C1OC(Cl)=C1F | 103 ± 2 |
| C=C1O/C1=C(/F)Cl | 161 ± 2 |
| C=C1O[C]C1(F)Cl | 248 ± 2 |

| isomer | energy |
|---|---|
| C[Si]1(C2BS2)CCSCC1 | 0 |
| C[Si]1(C2=[S+][BH2-]2)CCSCC1 | 90 ± 3 |
| C[C@H]1SCC[Si@]1(C)C1=[S+][BH2-]1 | 99 ± 3 |
| C[Si]1(C2=[BH-][SH+]2)CCSCC1 | 108 ± 3 |
| BC[Si]1(C=S)CCSCC1 | 123 ± 3 |
| C[SiH]1CCSCCBC1=S | 124 ± 3 |
| B[C@H]1C[Si@@](C)(C=S)CCS1 | 139 ± 3 |
| C=C[Si](C)(CCS)C1=[S+][BH2-]1 | 177 ± 3 |

| isomer | energy |
|---|---|
| CCN(C(C)=N)C(O)O | 0 |
| CCN(C=O)C(C)NO | 152 ± 3 |
| CCNC(C)NOC=O | 164 ± 3 |
| CCN1[C@@H](C)NO[C@H]1O | 175 ± 3 |